Calculated barriers (electronic energies, gas phase; ±3 kJ/mol)

C#CC(=N)[C:1]#C[O:2][CH2:3][NH2:4] → C#CC(=N)[CH:1]=C=[O:2].[CH2:3]=[NH:4] (fragmentation): broken O2–C3, N4–H5; formed C1–H5; barrier 71 kJ/mol

C#CC(=N)[C:1]#C[O:2][CH2:3]N → C#CC(=N)[C:1](=C=[O:2])[CH2:3]N ([1,3] shift of a group): broken O2–C3; formed C1–C3; barrier 136 kJ/mol

N=C([C:2]#[CH:1])[C:3]#C[O:4][CH2:5]N → N=C1/[C:2](=[CH:1]/[CH2:5]N)[C:3]1=C=[O:4] (rearrangement): broken O4–C5; formed C1–C5, C2–C3; barrier 149 kJ/mol